Loss of acetaldehyde, calculated barrier and reaction energy (gas phase, no zero-point energy; products apart; closed-shell steps only; machine-learned potential, ±0.6 kcal/mol)

(barrier, reaction energy; kcal/mol)
- C[C@@H](O)[C@H]1CC=C1F → CC=O.FC1=CCC1: 46, 16
- C[C@@H]1OCS[C@H](F)S1 → CC=O.[CH2-][S+]1SC1F: 50, 49
- CO[C@@H](/C(=C\Cl)OO)[C@H](C)O → CC=O.CO/C=C(/CCl)OO: 50, 19
- C=COP(C)CCl → C/P=C\Cl.CC=O: 51, 25
- C[C@@H](O)S[C@@H](N)ON → CC=O.NOC(N)S: 53, 15
- C=COC(=C)C(Cl)CO → C=C=C(Cl)CO.CC=O: 63, 23